Calculated reactions, lowest barriers found (gas phase, electronic energies; reactants and products apart; closed-shell steps only; machine-learned potential)

product, barrier, reaction energy (kcal/mol)

# C/C=C\C(OC)C(C)C
C=O.CC/C=C\C(C)C	54.6 ± 0.4	11.8 ± 0.4  (loss of formaldehyde)

# C#CNC(=C)N.C=C(Cl)C(O)F
C#C/N=C(\N)C[C@@](C)(Cl)[C@@H](O)F	23.0 ± 0.9	-46.4 ± 0.8  (addition)

# C[SiH](C)C(F)(S)C=O
C[Si](C)(F)C(S)C=O	31.3 ± 0.6	-59.2 ± 0.6
C[SiH](C)O/C=C(/F)S	32.6 ± 0.7	-15.3 ± 0.6  ([1,3] shift of a group)
C[SiH](C)C(=S)C=O.F	44.2 ± 0.6	7.0 ± 0.6  (loss of hydrogen fluoride)
C[SiH2]C.O=C=C(F)S	55.5 ± 0.6	41.4 ± 0.6
C[SiH](C)C1(F)SC1=O.[H][H]	55.6 ± 0.6	30.9 ± 0.6  (loss of hydrogen)
C[Si](C)(S)C(F)C=O	66.9 ± 0.6	-26.8 ± 0.6
C=O.C[SiH](C)C(F)=S	69.1 ± 2.1	21.5 ± 0.6  (loss of formaldehyde)

# C/C(P)=C\C1CNO1
C/C(P)=C\C=O.C=N	37.9 ± 2.1	-31.7 ± 0.6  (retro-[2+2] cycloaddition)
C=C(P)/C=C\CNO	54.9 ± 0.6	-8.5 ± 0.6

# C/[N+]([O-])=C/[SiH3]
[CH]N(C)O[SiH3]	14.9 ± 0.4	11.3 ± 0.3  ([1,3] shift of a group)
[CH2-]/[N+](O)=C/[SiH3]	57.2 ± 0.4	32.9 ± 0.4  ([1,3] hydrogen shift)
CO/N=C\[SiH3]	73.3 ± 0.4	1.6 ± 0.4  ([1,2] shift of a group)
C=[N+]([O-])C=[SiH2].[H][H]	80.7 ± 0.4	63.9 ± 0.4  (loss of hydrogen)

# O=C(F)C1=NCCO1
O=C(F)C(=O)N1CC1	58.6 ± 0.6	16.1 ± 0.6  ([1,3] shift of a group)
C/C=N\C(=O)C(=O)F	66.3 ± 0.6	1.6 ± 0.6
FC1=NCCO1.[C-]#[O+]	68.2 ± 0.6	9.9 ± 0.6  (loss of carbon monoxide)
F.O=C=C1N=CCO1	94.1 ± 0.6	45.0 ± 0.6  (loss of hydrogen fluoride)
O/C(F)=C1/N=CCO1	94.6 ± 0.6	25.5 ± 0.6  ([1,5] hydrogen shift)

# C=C=N[C@@H](SC)[C@H]1CCN1C
C=C/N=C/C1CCN1C.C=S	41.7 ± 0.8	18.6 ± 0.8

# COCCO[SiH2]C(=O)O
COCCO[SiH2]O.[C-]#[O+]	28.9 ± 0.6	-22.8 ± 0.6  (loss of carbon monoxide)
COCCO[SiH]1OC1=O.[H][H]	56.3 ± 0.6	28.9 ± 0.6  (loss of hydrogen)
COCCO[SiH]=C(O)O	65.7 ± 0.6	38.5 ± 0.6  ([1,3] hydrogen shift)
C.O=C(O)[SiH]1OCCO1	67.8 ± 0.7	-37.9 ± 0.6  (loss of methane)
C=COC.O=C(O)[SiH2]O	69.8 ± 0.6	7.2 ± 0.6

# O=C=C1COCC1C(=O)Br
Br.O=C=C1COCC1=C=O	44.4 ± 0.7	33.1 ± 0.7  (loss of hydrogen bromide)
O=C1OC(Br)C2=C1COC2	50.5 ± 0.7	-10.8 ± 0.7
O=C=C1COCC1Br.[C-]#[O+]	52.8 ± 0.8	8.9 ± 0.7  (loss of carbon monoxide)
O=C1OC(Br)=C2COCC12	56.1 ± 0.7	-3.2 ± 0.7
O=C1O[C@@H](Br)[C@@H]2COC=C12	60.7 ± 0.7	-10.3 ± 0.7
C=C(C=O)C(C=O)C(=O)Br	62.1 ± 0.7	-5.1 ± 0.7

# CC[SiH2]OC
CC=[SiH2].CO	75.4 ± 0.4	74.0 ± 0.4  (loss of methanol)
C=O.CC[SiH3]	79.4 ± 0.3	48.2 ± 0.3  (loss of formaldehyde)
C1C[SiH2]1.CO	83.0 ± 0.4	64.0 ± 0.4  (loss of methanol)
CC[SiH]1CO1.[H][H]	86.5 ± 0.5	46.5 ± 0.4  (loss of hydrogen)
C.CC[SiH]=O	89.0 ± 0.4	16.4 ± 0.4  (loss of methane)
C/C=[SiH]\OC.[H][H]	91.6 ± 0.4	57.4 ± 0.4  (loss of hydrogen)
C.C=C.O=[SiH2]	94.2 ± 0.3	53.8 ± 0.4
CC[SiH](C)O	111.9 ± 2.1	-24.7 ± 0.3

# C=CN1CCC1C(=C)S
C=C1S[C@@H](C)N2CC[C@H]12	22.6 ± 0.6	-16.4 ± 0.6
S/C1=C\CC/N=C/CC1	30.1 ± 0.6	-0.9 ± 0.7  ([3,3] sigmatropic shift)
C=C1S[C@@H](C)N2CC[C@@H]12	30.5 ± 0.6	-16.2 ± 0.6

# CC(C)(N)C(C)(P)CS
C=S.CC(P)C(C)(C)N	77.1 ± 0.6	25.3 ± 0.6
CC(=P)C(C)(C)N.CS	78.9 ± 2.1	17.4 ± 0.6  (loss of methanethiol)
C.CC(=N)C(C)(P)CS	85.1 ± 2.1	9.8 ± 0.6  (loss of methane)
CC(C)=N.CC(P)CS	92.7 ± 0.6	12.8 ± 0.6